Addition, calculated (gas phase, electronic energies; relative to separate molecules; closed-shell steps only; from a machine-learned potential)

(barrier, reaction energy; kcal/mol)
CO.N#CCc1ccco1>>N#CCC1(CO)C=CCO1  65.5 ± 0.7  -8.4 ± 0.7
N#CCCCl.c1cc[nH]c1>>N#C[C@H](CCl)[C@H]1C=CCN1  58.5 ± 0.7  +4.2 ± 0.7
N#CCc1ccco1.O>>N#CCC1(O)CC=CO1  60.9 ± 0.6  -3.7 ± 0.6
C=CC(=C)OC.N#CCC(F)F>>C=C[C@](C)(OC)[C@H](C#N)C(F)F  51.2 ± 0.8  -16.2 ± 0.8
CC#N.F>>C/C=N/F  91.6 ± 0.3  +44.5 ± 0.3
BC.N#CCc1ccc(C#N)cc1>>CBC1C=C(C#N)CC=C1CC#N  37.5 ± 0.9  -3.5 ± 0.9
C1=CCC=C1.N#CCCF>>N#C[C@H](CF)[C@H]1C=CCC1  48.0 ± 0.7  -19.8 ± 0.7
B.N#CCc1ccc(Cl)cc1>>BC1C=C(Cl)CC=C1CC#N  37.8 ± 0.8  -3.0 ± 0.8
C=P.N#CCN>>CPNCC#N  29.1 ± 0.4  -32.1 ± 0.4
BO.N#CCOc1ccccc1>>N#CCO[C@H]1C=CC=C[C@@H]1BO  38.2 ± 0.9  +2.3 ± 0.8
CC#N.NO>>CC(=N)NO  54.2 ± 0.3  -11.1 ± 0.3
CNC.CP(C)CC#N>>CN(C)C(=N)CP(C)C  48.2 ± 0.6  -12.0 ± 0.6
C#[N+][O-].C=C(C)CC#N>>CC(C)(C#[N+][O-])CC#N  50.8 ± 0.6  -26.7 ± 0.6
C=C/C=C/OC.N#CCO>>CO/C=C/C(C)OCC#N  48.0 ± 0.7  -15.4 ± 0.7
N#CCc1ccncc1.S>>N=C(S)Cc1ccncc1  49.3 ± 0.7  -7.2 ± 0.7
CS(=O)CC#N.FB(F)F>>C[S+](O)C=C=N[B-](F)(F)F  35.8 ± 0.7  +10.6 ± 0.7
C=P.C[Si](C)(C)CC#N>>C[Si](C)(C)C=C=NCP  33.7 ± 0.6  +3.6 ± 0.6
C=C(C)CN.SNN1[C@H]2C[C@H]21>>CC(C)(CN)N(S)N1[C@H]2C[C@H]21  60.4 ± 0.8  -21.5 ± 0.8
N#CC[SiH3].Nc1ccccc1>>N=C1C=CC=CC1/N=C/C[SiH3]  61.5 ± 0.8  +29.0 ± 0.8
N#CCC(F)(F)F.[SiH4]>>N=C([SiH3])CC(F)(F)F  66.3 ± 0.7  -11.2 ± 0.6
N#CCc1ccco1.O>>N=C(O)Cc1ccco1  55.5 ± 0.6  -10.9 ± 0.6
N#CCC(=O)O.Oc1ccccc1>>N#CCC(O)(O)Oc1ccccc1  36.3 ± 0.9  -0.2 ± 0.9
CC#N.c1c[nH]cn1>>CC(=N)C1N=CC=N1  55.7 ± 0.7  +11.1 ± 0.6
N#CCS.NO>>N=C(CS)ON  50.8 ± 0.4  -13.9 ± 0.4
C=CC(=C)OC.N#CCC(=O)O>>C=C(OC)C(C)N=C=CC(=O)O  37.8 ± 0.8  -1.0 ± 0.8